[1,4] hydrogen shift, calculated reaction energy and barrier (gas phase, electronic energies; closed-shell steps only)

(reaction energy, barrier; kcal/mol)
- COC1OCN(N)C1=O → COC1OC[N+]([NH-])=C1O: 35 ± 1, 39 ± 1
- CCN(C)C#CS → C/C=[N+](C)/[C-]=C/S: 24 ± 1, 54 ± 1
- C=NC(=C)/C=C(/Cl)Br → C#[N+][C-](C)/C=C(/Cl)Br: 24 ± 1, 55 ± 1
- ON1CCC=C1C(O)(F)F → [O-][N+]1=C(C(O)(F)F)CCC1: -10 ± 1, 72 ± 1
- C=C1NCC(N)C1=O → CC1=C([O-])C(N)C=[NH+]1: 19 ± 1, 79 ± 1
- C=C1NCC(N)C1=O → CC1=C([O-])C(=[NH2+])CN1: 9 ± 1, 89 ± 2